[1,3] hydrogen shift, calculated (gas phase, electronic energies; closed-shell steps only; ±0.7 kcal/mol)

barrier, reaction energy in kcal/mol
CO/C(C)=N/CNC(C)=O | CO/C(C)=N/C/N=C(\C)O | 48.2 | 14.1
CO/C(CC(F)F)=N/CS | CO/C(CC(F)F)=[NH+]/C[S-] | 34.5 | 24.8
C/N=C(\CS(C)=O)OC | C[N-]/C(=C/[S+](C)O)OC | 51.3 | 20.4
CC(O)(CO)C(O)=S | CC(O)(CO)C(=O)S | 30.6 | -1.9
CO/C(CC(C)=O)=N/CC(N)=O | CO/C(CC(C)=O)=N/C=C(\[NH3+])[O-] | 79.3 | 37.3
C=C(N)C(C)(CC)C(=C)O | C=C(N)C(C)(CC)C(C)=O | 58.4 | -12.3
CO/C(CS(C)=O)=N/CN(C)C | CO/C(=C\[S+](C)O)[N-]CN(C)C | 48.4 | 22.2
COC1NC(=O)CCO1 | COC1N=C(O)CCO1 | 44.8 | 9.8
CO/C(CC(C)=O)=N/CS(C)(=O)=O | C=S(=O)(O)C/N=C(\CC(C)=O)OC | 66.1 | 49.8
C=CC/N=C(\CC1CC1)OC | C/C=C/N=C(\CC1CC1)OC | 75.5 | -6.6